Calculated barriers (gas phase, electronic energies; ±3 kJ/mol)

reaction, barrier (kJ/mol)
NCOC(Cl)C(=O)OS>>O[C@]1(OS)NCO[C@@H]1Cl,178
NCOC(Cl)C(=O)OS>>NCO[C@H](Cl)[C@]1(O)OS1,190
NCOC(Cl)C(=O)OS>>NC[O+]([S-])C(Cl)C(=O)O,241
NCOC(Cl)C(=O)OS>>NCO/C(Cl)=C(/O)OS,346